Calculated reaction energies (gas phase, electronic energies; relative to separate molecules; products apart, ions in contact; closed-shell steps only; machine-learned potential)

From C/C=C1/CCC1(C)C

| product | reaction energy (eV) |
|---|---|
| C.C=CC1=C(C)CC1 | 0.78 ± 0.01 |
| CC[C@@]12CC[C@]1(C)C2 | 0.30 ± 0.01 |

From C#CC1CBOC1

| product | reaction energy (eV) |
|---|---|
| B=O.C#CC(=C)C | 0.65 ± 0.02 |
| C=C1[C@H]2CBO[C@@H]12 | 0.26 ± 0.02 |
| C#CC(=C)CBO | 0.12 ± 0.02 |

From CN(C)OC(=C=N)/C(F)=N/N

| product | reaction energy (eV) |
|---|---|
| C=NC.N=CC(=O)/C(F)=N/N | -1.49 ± 0.03 |
| CN(C)OC1=C(F)N(N)C1=N | 0.50 ± 0.03 |
| CN(C)O/C(C#N)=C(\F)NN | -0.64 ± 0.03 |

From C=C(F)[C@@H](C)[C@@H](CCl)SC

| product | reaction energy (eV) |
|---|---|
| C=C(F)C(C)C(=C)SC.Cl | 0.78 ± 0.03 |
| C=C(F)[C@@H](C)C[C@@H](Cl)SC | -0.01 ± 0.03 |
| C=C=C(C)C(CCl)SC.F | 1.02 ± 0.03 |
| C=C(F)/C(C)=C\CCl.CS | 0.95 ± 0.03 |
| C=C(F)C(C)/C=C/Cl.CS | 1.05 ± 0.03 |

From C=C1CN(C)N/C1=C/C

| product | reaction energy (eV) |
|---|---|
| C=CC1=C(C)CN(C)N1 | -0.14 ± 0.03 |
| C=NCC(=C)C(=N)CC | -0.71 ± 0.03 |
| C=C[C@@]12C[C@@H]1CN(C)N2 | 0.46 ± 0.03 |

From C=CC(C)(F)C#CF

| product | reaction energy (eV) |
|---|---|
| C=CC(C)=C=C(F)F | -0.82 ± 0.02 |
| C=CC(=C)C#CF.F | 0.33 ± 0.02 |
| C#C.CC(F)=C=CF | 1.07 ± 0.02 |
| C=C=C(C)C#CF.F | 0.93 ± 0.03 |

From [N-]=[N+]=NC([O-])(CF)OO

| product | reaction energy (eV) |
|---|---|
| O=C(CF)OO.[N-]=[N+]=[N-] | -0.58 ± 0.03 |
| OC1(CF)N=N[N-]OO1 | 1.18 ± 0.03 |
| [N-]=[N+]=NC(=O)CF.[O-]O | 1.19 ± 0.03 |
| [O-]/C(CF)=N/N=N\OO | 0.71 ± 0.03 |
| N#N.[O-]/C(=N/CF)OO | -2.94 ± 0.03 |

From CC[C@@H]1[C@H](C)CCC[C@@H]1C

| product | reaction energy (eV) |
|---|---|
| CC[C@@H]1[C@H](C)CCC1(C)C | 0.11 ± 0.02 |

From C=C(N)/C(C)=C/C(BC)OC

| product | reaction energy (eV) |
|---|---|
| C=C(N)C(C)(BC)/C=C/OC | 0.10 ± 0.03 |
| CB[C@@H](OC)[C@@H]1CC(N)=C1C | 0.32 ± 0.03 |
| CBC(/C=C(\C)C(C)=N)OC | -0.16 ± 0.03 |

From C=CC1C=C1.CC1=CC1CF

| product | reaction energy (eV) |
|---|---|
| C=C[C@@H]1C[C@H]1[C@@H]1C(=C)[C@@H]1CF | -2.69 ± 0.03 |

From CCP(C1=CCO1)C(C)O

| product | reaction energy (eV) |
|---|---|
| C=CC(=O)P(CC)C(C)O | -1.07 ± 0.03 |
| CC/P=C1\CCO1.CC=O | 0.48 ± 0.03 |
| C=C.CC(O)/P=C1/CCO1 | 1.03 ± 0.03 |
| C#CP(CC)C(C)O.C=O | 0.79 ± 0.03 |
| CC=P(O)(CC)C1=CCO1 | 0.34 ± 0.03 |
| CCOCC=C=PC(C)O | 0.45 ± 0.03 |

From Nc1on(F)osc1N.O=C(F)CF

| product | reaction energy (eV) |
|---|---|
| N=C1SON(F)O[C@@]1(N)[C@@](O)(F)CF | -0.33 ± 0.04 |
| Nc1on(F)osc1NC(O)(F)CF | -0.40 ± 0.04 |
| N=C1SON(F)O[C@@]1(N)O[C@@H](F)CF | -0.06 ± 0.04 |